Computed reactions and their energies (gas phase, electronic energies; reactants and products apart; closed-shell steps only)

From CSCON=S.P[SiH]1CC1
  CSCO/N=S1\CC[SiH]1P   ΔE -83 ± 3 kJ/mol
  CSCON(SP)[SiH]1CC1   ΔE -139 ± 3 kJ/mol
From N[C@@]1([C@H](O)S)CO1
  NC1(C=S)CO1.O   ΔE +61 ± 2 kJ/mol
  N=C(CO)C(O)S   ΔE -49 ± 2 kJ/mol
  N/C(CO)=C(/O)S   ΔE -39 ± 2 kJ/mol
  NC1(C=O)CO1.S   ΔE +58 ± 2 kJ/mol
  N/C(=C\O)COS   ΔE +43 ± 2 kJ/mol
From C/C=N/S.N=CC=O
  C[C@@H](N=S)[C@@H](N)C=O   ΔE -17 ± 9 kJ/mol
  C=CN(S)C(N)C=O   ΔE -49 ± 2 kJ/mol
  C[C@@H](N=S)[C@H](O)C=N   ΔE -1 ± 9 kJ/mol
  C/C=N/SC(O)C=N   ΔE -78 ± 2 kJ/mol
  CC(N=S)OCC=N   ΔE +34 ± 9 kJ/mol
  CC(NS)NC=C=O   ΔE -26 ± 2 kJ/mol
From CC[C@@]1(C)[C@@H](N)C[C@@H]1O
  CC[C@@H](C)[C@@H](N)CC=O   ΔE -46 ± 3 kJ/mol
  CC[C@H](C)[C@@H](O)CC=N   ΔE -36 ± 3 kJ/mol
  CC[C@@](C)(C=N)[C@H](C)O   ΔE -22 ± 3 kJ/mol